Calculated reaction energies (electronic energies, gas phase; products apart; machine-learned potential, ±0.7 kcal/mol)

reaction, reaction energy (kcal/mol)
C=C(N)[C@@H](OCC)[C@H](C)N>>CC=N.CCO/C=C(/C)N  +18.2
C=C(N)[C@@H](OCC)[C@H](C)N>>C/C(N)=C/C(C)N.CC=O  +2.4
C=C(N)[C@@H](OCC)[C@H](C)N>>CCO[C@H](C(C)=N)[C@H](C)N  -2.9
C=C(N)[C@@H](OCC)[C@H](C)N>>C=C.C=C(N)[C@@H](O)[C@H](C)N  +19.7
C=C(N)[C@@H](OCC)[C@H](C)N>>C=C([NH3+])[C-](OCC)C(C)N  +57.8
C=C(N)[C@@H](OCC)[C@H](C)N>>C.C=C(N)C(C=N)OCC  +17.7